Isomers, calculated energies in kcal/mol (gas phase, no zero-point energy; best shapes found)

NCc1cc[nH]c(=O)c1 < NCc1ccnc(O)c1 < NCC1=CC=NC(=O)C1
0.0, 0.1 ± 0.6, 22.9 ± 0.6

C[Si](C)(C)COS(C)(=O)=O < C[Si](C)(C)OS1(C)(=O)CO1 < C[Si]1(C)COS(C)(=O)(O)C1 < C=S(=O)(O)OC[Si](C)(C)C
0.0, 40.8 ± 0.9, 47.0 ± 0.7, 48.6 ± 0.7

CS(=O)(=O)OCC=O < CS(=O)(=O)O/C=C\O < CS(=O)(=O)O/C=C/O < C=S1(=O)OCC(O)O1 < C=S(=O)(O)OCC=O
0.0, 5.7 ± 0.6, 10.8 ± 0.6, 40.7 ± 0.6, 49.4 ± 0.6

CNB(O)SC < CNSB(C)O < C[NH+]1S[B-]1(C)O
0.0, 26.7 ± 0.4, 34.0 ± 0.4

CC1=N[C@H](C)[Si@@H](C)[C@H]1C < CC1=N[C@H](C)[SiH2]C[C@@H]1C < C/C=C(C)/N=C(/C)[SiH2]C < C[SiH2][C@]1(C)N=C(C)[C@@H]1C < CC/C(C)=N\C(C)=[SiH]/C < CC/C(C)=N\C1(C)C[SiH2]1
0.0, 8.6 ± 0.7, 21.7 ± 0.7, 23.8 ± 0.7, 40.5 ± 0.7, 45.9 ± 0.7

C=C/C=N/NC(C)=O < CC(=N)OC1CC=N1 < CC(=O)NN1[C@H]2C[C@H]21
0.0, 9.4 ± 0.6, 51.5 ± 0.6

CC1(O)C(=O)[SiH2]N=C1SP < CC(=O)C1(SP)N[SiH2]C1=O < CC(=O)C1([S-])C(=O)[SiH2][NH+]1P
0.0, 6.1 ± 0.7, 27.8 ± 0.7

COC/C=C\B(O)O < C=CCOCB(O)O < OB(O)CC1COC1
0.0, 3.2 ± 0.6, 6.0 ± 0.6

C[C@H]1S[C@@](C)(O)[C@@H](Br)C1=N < C[C@H]1S[C@H](C)[C@H](Br)/C1=N\O < C[C@H]1S[C@H](C)[C@H](Br)/C1=N/O < CC/C(=N/O)C(Br)C(C)=S < C/C=C(NO)/C(Br)=C(/C)S ≈ C/C=C(\NO)C(Br)C(C)=S < CC[C@]1([C@@H](Br)C(C)=S)NO1 < C/C=C(\[NH+]=O)[C@H](Br)[C@@H](C)[S-]
0.0, 28.5 ± 0.7, 28.9 ± 0.7, 44.3 ± 0.7, 57.2 ± 0.7, 57.2 ± 0.7, 61.1 ± 0.7, 85.9 ± 2.1

CNC/C=C(/C)O < C=CC(C)(N)OC < CO/C(C)=C\CN < CO[C@H](C)[C@@H]1CN1
0.0, 9.5 ± 0.5, 13.1 ± 0.5, 24.1 ± 0.5